Isomers, calculated energies in kcal/mol (electronic energies, gas phase; best shapes found; from a machine-learned potential)

CN1C(=C=C=CF)N1SF  0.0
CNN(C#CC#CF)SF  0.5 ± 0.7
CN/N=S(/F)C#CC#CF  16.0 ± 0.7

---

C=C=CC(=O)O  0.0
C#CC=C(O)O  19.6 ± 0.3
C=C1C=C(O)O1  28.2 ± 0.3

---

NCC=C=CC=O  0.0
NCC#C/C=C\O  4.6 ± 0.5
C#C/C=C\OCN  14.8 ± 0.5
N/C=C/C1=CC1O  17.8 ± 0.5
NCC=C=C=CO  18.6 ± 0.5
NC1C=C1/C=C\O  21.1 ± 0.5

---

CC1=CC=C(Cl)C1  0.0
CC1=C/C(=C\Cl)C1  26.4 ± 0.5
C#C/C=C(\C)CCl  31.2 ± 0.5
C#C/C=C(/C)CCl  31.2 ± 0.5
C=C(C)C=C=CCl  32.4 ± 0.5
CC(C)=CC#CCl  36.0 ± 0.5

---

C[C@@]1(F)CC[C@H](Br)S1  0.0
F[C@@H]1CC[C@@H](Br)SC1  0.7 ± 0.6
F[C@@H]1CC[C@H](Br)SC1  3.2 ± 0.6
C=C(F)CCC(S)Br  21.2 ± 0.6

---

C=C=CC#CCC  0.0
C#CC=C=CCC  2.2 ± 0.3
C#C/C=C1/CC1C  5.8 ± 0.3
C=C1C=C1/C=C\C  6.1 ± 0.3

---

CCOC(=O)C(C)(C)Br  0.0
CCC(C)(Br)C(=O)OC  3.4 ± 0.6
CCO/C(OC)=C(\C)Br  41.5 ± 0.6

---

C=C1CNC1=N  0.0
C1N=C2NCC12  44.1 ± 0.4
C1NC2=C1CN2  69.5 ± 0.4
C1N[C@@]23N[C@@H]2[C@@H]13  70.6 ± 0.4

---

O=C1CCCC(=S)S1  0.0
S=C1CCCC(=S)O1  15.0 ± 0.6
S=C1CCC=C(S)O1  20.5 ± 0.6
O=C(S)CCC=C=S  25.3 ± 0.6
OC(=S)CCC=C=S  27.5 ± 0.6
S=C1C[C@@H]2C[C@]2(S)O1  28.9 ± 0.6
C=CC(=S)OC(=C)S  39.5 ± 0.6

---

CC1=C2[SiH2]C2C(C=S)=N1  0.0
CC1=C=C([SiH3])C(C=S)=N1  38.3 ± 2.1
CC1=NC(C=S)=C=C1[SiH3]  39.4 ± 0.6